Easiest reactions found, calculated (gas phase, electronic energies; products apart; closed-shell steps only; machine-learned potential)

reaction, barrier, reaction energy (kJ/mol)
C=C(C)/C(=C\S)CC>>CCC(C=S)=C(C)C  97 ± 2  -19 ± 2
C=C(C)/C(=C\S)CC>>CCC1=C(C)CC1S  196 ± 2  20 ± 2
C=C(C)/C(=C\S)CC>>CC[C@@]1(C=S)C[C@H]1C  207 ± 9  20 ± 2
C=C(C)/C(=C\S)CC>>C=C(C)C(C=S)CC  265 ± 2  7 ± 2
CC(O)(C=S)NO>>CC(S)C(=O)NO  158 ± 2  -90 ± 2
CC(O)(C=S)NO>>CC(=O)C=S.NO  173 ± 2  59 ± 2
CC(O)(C=S)NO>>C[C@@]1(O)NO[C@H]1S  180 ± 2  28 ± 2
CC(O)(C=S)NO>>CC1(O)CS[NH+]1[O-]  189 ± 9  66 ± 2
CC(O)(C=S)NO>>CC(=N)O.OC=S  215 ± 2  -162 ± 2
CC(O)(C=S)NO>>C[C@@]1(NO)O[C@@H]1S  228 ± 3  57 ± 2
CCNCC[SiH2]C>>C=C.C[SiH2]CCN  295 ± 2  88 ± 2
CCNCC[SiH2]C>>C.C=NCC[SiH2]C  356 ± 9  66 ± 2
CCNCC[SiH2]C>>CCNC(C)[SiH2]C  375 ± 2  12 ± 2
CCNCC[SiH2]C>>CCN.C[SiH]1CC1  402 ± 9  112 ± 2
CCNCC[SiH2]C>>C=NCC.C[SiH2]C  420 ± 2  67 ± 2